Loss of methanethiol, calculated barrier (electronic energies, gas phase; closed-shell steps only; machine-learned potential)

barrier in kJ/mol
C/C=C1/OC(OC)=CN1SC>>C=Cc1ncc(OC)o1.CS  109 ± 9
C=CC(O)(OCC=O)SC>>C=CC(=O)OCC=O.CS  140 ± 3
CSC(C)(O)/C(C)=C/O>>CC(=O)/C(C)=C/O.CS  168 ± 3
CSC(C)(O)/C(C)=C/O>>C/C(O)=C(/C)C=O.CS  210 ± 3
C=NC([SiH3])(OC(C)(C)O)SC>>C=NC(=[SiH2])OC(C)(C)O.CS  262 ± 3
CSC(C)=C=N>>C=C=C=N.CS  300 ± 9
CC(C)C(N)(O)CS>>CC(C)C(N)=O.CS  300 ± 2
CSC1(C)CCOOC1>>C=C1CCOOC1.CS  316 ± 9
[SiH3]C(S)CS>>CS.[SiH3]C=S  330 ± 8
C=C(SC)C(C)(C)OC>>C#CC(C)(C)OC.CS  343 ± 3